Calculated barriers for different R in [R]C(C=C)N=C=O (gas phase, electronic energies; closed-shell steps only; lowest routes found; ±0.7 kcal/mol)

R = fluoromethyl: C=CC(CF)N=C=O → O=C1CC=C(CF)N1

| R | barrier (kcal/mol) | reaction energy (kcal/mol) |
|---|---|---|
| carbamoyl | 82.3 | -17.2 |
| fluoromethyl | 85.7 | -15.8 |
| methylthio | 85.8 | -16.2 |
| trifluoromethyl | 86.3 | -13.8 |
| tert-butyl | 86.7 | -16.8 |
| cyclobutyl | 87.6 | -16.9 |